Loss of ethylene, calculated (electronic energies, gas phase; products apart; closed-shell steps only; ±0.6 kcal/mol)

barrier, reaction energy in kcal/mol
- C/C=C(/C)PCC → C=C.CCC(C)=P: 52.8, +28.2
- C=C(CF)SCC → C=C.CC(=S)CF: 46.0, +21.4
- C#CP(CC)N=C → C#C/P=N\C.C=C: 48.1, +33.1
- CC[C@@H]1C=C(C)O[C@H]1F → C=C.C[C@@H]1C=C[C@H](F)O1: 65.7, +31.6
- C=COCC(=C=S)CC → C=C.C=COCC#CS: 58.9, +42.7
- CCC(=C=C=NOC)CC → C=C.CCC#C/C=N/OC: 50.8, +16.4
- CCSC(C)=C=C(C)Cl → C=C.CC(=S)/C=C(\C)Cl: 45.1, +12.3
- C=C(F)N(C=S)CC → C=C.C=C(F)/N=C/S: 58.3, +29.6
- CCN(CC)NSS → C=C.CCNNSS: 73.8, +21.0
- CCOC(P)(CC)C(=O)OC → C=C.CCO/C(P)=C(/O)OC: 70.3, +51.0